Computed reactions and their energies (gas phase, no zero-point energy; relative to the pair in contact; products in contact; closed-shell steps only; ±0.8 kcal/mol)

FC(F)(F)c1ccc(C2=CCC2)cc1.[Br-]

| product | reaction energy (kcal/mol) | kind |
|---|---|---|
| Br.C=C/C=[C-]/c1ccc(C(F)(F)F)cc1 | 57 |  |
| Brc1ccc(C2=CCC2)cc1.F[C-](F)F | 69 | substitution at carbon |
| [CH-]=C(CCBr)c1ccc(C(F)(F)F)cc1 | 53 |  |

C#CC1=CCC1.C=C[O-]

| product | reaction energy (kcal/mol) | kind |
|---|---|---|
| C=CO.[C-]#CC1=CCC1 | 3 | hydrogen transfer between molecules |
| [CH-]=C(OC=C)C1=CCC1 | 16 | addition |
| C=CO/C=[C-]\C1=CCC1 | 13 | addition |
| [CH-]=C=C=CCCOC=C | 17 |  |

Fc1ccc(C2=CCC2)cc1.[Cl-]

| product | reaction energy (kcal/mol) | kind |
|---|---|---|
| Fc1ccc(/[C-]=C/CCCl)cc1 | 43 |  |
| [CH-]=C(CCCl)c1ccc(F)cc1 | 50 |  |